Calculated reactions, lowest barriers found (electronic energies, gas phase; products apart; closed-shell steps only; machine-learned potential)

From C=CCOC(C)(F)OC

| product | reaction energy (kJ/mol) | barrier (kJ/mol) |
|---|---|---|
| C=CCOC(=C)OC.F | +101 ± 3 | 178 ± 3 |
| C=CCOC.CC(=O)F | +23 ± 3 | 245 ± 3 |
| C=C(F)OC.C=CCO | +125 ± 3 | 302 ± 3 |
| C=C=C.COC(C)(O)F | +98 ± 3 | 338 ± 3 |

From CCCC(C)CSC

| product | reaction energy (kJ/mol) | barrier (kJ/mol) |
|---|---|---|
| C/C=C/SC.CCC | +84 ± 2 | 385 ± 9 |
| CCCCC(C)SC | -3 ± 2 | 403 ± 3 |
| CCCC(CC)SC | -2 ± 2 | 422 ± 2 |

From FC(Cl)C1NN1

| product | reaction energy (kJ/mol) | barrier (kJ/mol) |
|---|---|---|
| [NH-]/[NH+]=C/C(F)Cl | +30 ± 2 | 204 ± 2 |
| F[C@@H]1NN[C@H]1Cl | -8 ± 2 | 284 ± 2 |
| FC(Cl)[C-]1N[NH2+]1 | +202 ± 2 | 309 ± 2 |
| Cl.FC=C1NN1 | +136 ± 2 | 324 ± 2 |
| ClC=C1NN1.F | +99 ± 2 | 337 ± 2 |

From S=C1NCCCO1

| product | reaction energy (kJ/mol) | barrier (kJ/mol) |
|---|---|---|
| SC1=NCCCO1 | +35 ± 2 | 148 ± 2 |
| C=CCNC(=O)S | +14 ± 2 | 299 ± 2 |
| C=CCOC(=N)S | +94 ± 2 | 318 ± 2 |
| OCCCN=C=S | +37 ± 2 | 328 ± 2 |
| C=CCNC(O)=S | +16 ± 2 | 328 ± 2 |
| S[C@@]12NCC[C@@H]1O2 | +121 ± 2 | 350 ± 2 |
| O=CCCNC=S | +34 ± 2 | 365 ± 2 |
| C=NC(=S)OCC | +86 ± 2 | 488 ± 2 |

From FCC(Cl)C#CBr

| product | reaction energy (kJ/mol) | barrier (kJ/mol) |
|---|---|---|
| FCC=C=C(Cl)Br | -12 ± 2 | 240 ± 2 |
| Cl.F/C=C/C#CBr | +53 ± 2 | 258 ± 2 |
| C=C(Cl)C#CBr.F | +37 ± 2 | 272 ± 2 |
| F/C(Br)=C1\CC1Cl | -3 ± 2 | 325 ± 2 |
| FC(Cl)CC#CBr | -21 ± 2 | 334 ± 2 |

From C/N=C/[C@@]1(SC)C[C@H]1C

| product | reaction energy (kJ/mol) | barrier (kJ/mol) |
|---|---|---|
| C=CC/C(=C\NC)SC | +2 ± 3 | 145 ± 3 |

From CCC(C)CC(N)=O

| product | reaction energy (kJ/mol) | barrier (kJ/mol) |
|---|---|---|
| CCC(C)CC(=N)O | +46 ± 2 | 189 ± 2 |
| CCC(C)/C=C(/N)O | +100 ± 2 | 299 ± 2 |
| CCC(C)C=C=O.N | +158 ± 2 | 319 ± 2 |
| CCC(C)C.N=C=O | +67 ± 2 | 358 ± 2 |
| C[C@@H]1C[C@H]1C.NC=O | +143 ± 2 | 447 ± 9 |

From C/C=C/C(N)(CC)SC

| product | reaction energy (kJ/mol) | barrier (kJ/mol) |
|---|---|---|
| C/C=[C-]/C([NH3+])(CC)SC | +298 ± 3 | 303 ± 3 |
| C=CC.CCC(=N)SC | +61 ± 3 | 390 ± 3 |
| C/C=C/C(=N)SC.CC | +47 ± 3 | 432 ± 3 |
| CC[C@@H]1CC[C@@]1(N)SC | +13 ± 3 | 433 ± 3 |